Loss of hydrogen: 6 computed examples (gas phase, no zero-point energy; closed-shell steps only; ±0.02 eV)

(barrier; eV)
CCC(O)N(S)O[SiH3] → CCC1O[SiH2]ON1S.[H][H]: 1.90
PC1C=CCN=C1 → Pc1cccnc1.[H][H]: 2.05
PCSCC1[BH2-][NH2+]1 → PCSCC1BN1.[H][H]: 2.27
C[C@H]1OP[C@]1(O)Br → CC1OP(Br)C1=O.[H][H]: 2.39
CCC/C(O)=C(/C)N → C=C(N)C(=O)CCC.[H][H]: 2.71
C/C(Cl)=C(\S)C=O → C=C(Cl)C(=S)C=O.[H][H]: 2.77